Computed reactions, easiest found (gas phase, electronic energies; reactants and products apart; ±0.7 kcal/mol)

CC[C@]1(Br)C[C@H](C)O1
* Br.CCC1=CC(C)O1, Ea = 32.3 kcal/mol, ΔE 27.6 kcal/mol  (loss of hydrogen bromide)
* CCC(=O)CC(C)Br, Ea = 48.6 kcal/mol, ΔE -17.5 kcal/mol
* C=C(Br)CC.CC=O, Ea = 63.6 kcal/mol, ΔE 13.5 kcal/mol  (retro-[2+2] cycloaddition)

* * *

C=N[C@H](O)[C@](C)(Cl)C(C)=O
* C/N=C\O.C=C(Cl)C(C)=O, Ea = 49.8 kcal/mol, ΔE 19.9 kcal/mol
* C=NC(O)C(=C)C(C)=O.Cl, Ea = 51.7 kcal/mol, ΔE 17.2 kcal/mol  (loss of hydrogen chloride)
* C=N/C(O)=C(\C)C(C)=O.Cl, Ea = 55.2 kcal/mol, ΔE 1.6 kcal/mol  (loss of hydrogen chloride)
* C[C@]1(O)CN=C(O)[C@]1(C)Cl, Ea = 65.2 kcal/mol, ΔE -18.3 kcal/mol
* C=N.CC(=O)C(C)(Cl)C=O, Ea = 89.8 kcal/mol, ΔE 18.4 kcal/mol

* * *

C=NCN1[S+]2[CH-]C12F.N[C@@H]1C[C@@H](N)C1
* NC1CC(NCNCN2[S+]3[CH-]C23F)C1, Ea = 31.2 kcal/mol, ΔE -18.1 kcal/mol  (addition)